Computed barriers and reaction energies (gas phase, electronic energies; reactants and products apart; from a machine-learned potential, ±0.7 kcal/mol)

OCCC[C:1](Cl)=[O:2].[N+](#[CH:3])[O-:4]>>OCCC[C:1]1(Cl)[O:2][CH:3]=N[O:4]1
formed C1–O4, O2–C3
ΔE -29.3 kcal/mol; Ea = 19.8 kcal/mol

O=[C:1](CCCO)[Cl:2].[N+](#[CH:3])[O-:4]>>O=[C:1](CCCO)[O:4]/N=[CH:3]\[Cl:2]
broken C1–Cl2; formed C1–O4, Cl2–C3
ΔE -30.4 kcal/mol; Ea = 24.6 kcal/mol

O=C(Cl)CCC[OH:1].[N+](#[CH:2])[O-:3]>>O=C(Cl)CCC[O:1]/[CH:2]=N\[OH:3]
broken O1–H4; formed O1–C2, H4–O3
ΔE -27.4 kcal/mol; Ea = 26.5 kcal/mol

C[CH:1]1/C(=N\C(F)=[S:3])[NH:2]1>>C[CH:1]1C(=[NH:2])N=C(F)[S:3]1
broken C1–N2; formed C1–S3
ΔE -42.9 kcal/mol; Ea = 13.1 kcal/mol

CC1N/[C:1]1=N/C(F)=[S:2]>>C[C@H]1N[C@@:1]12N=C(F)[S:2]2
formed C1–S2
ΔE +0.1 kcal/mol; Ea = 16.4 kcal/mol

FC(/N=[C:2]1/NC1[CH3:1])=[S:3]>>F/C(=N/[C@:2]12N[C@H]1[CH2:1]2)[SH:3]
broken C1–H4; formed C1–C2, S3–H4
ΔE +26.3 kcal/mol; Ea = 61.3 kcal/mol

C[Si](C)(C)C[C:1](=O)[Cl:2].c1co[cH:3]c1>>C[Si](C)(C)C[C:1](=O)[c:3]1ccco1.[ClH:2]
broken C1–Cl2, C3–H4; formed C1–C3, Cl2–H4
ΔE -4.2 kcal/mol; Ea = 41.8 kcal/mol

C[Si](C)(CC(=O)Cl)[CH3:1].c1c[cH:3]o[cH:2]1>>C[Si](C)(CC(=O)Cl)[CH2:1][CH:2]1C=C[CH2:3]O1
broken C1–H4; formed C1–C2, H4–C3
ΔE -2.3 kcal/mol; Ea = 67.3 kcal/mol

C[Si](N)(O)[CH:3]=[O:4].O=NCC([CH3:1])=[NH:2]>>C[Si@](N)(O)[C@@H:3]([NH:2]C(CN=O)=[CH2:1])[OH:4]
broken C1–H5; formed N2–C3, H5–O4
ΔE -14.6 kcal/mol; Ea = 28.1 kcal/mol

C[C:1](CN=O)=[NH:2].C[Si](O)(C=O)[NH2:3]>>C[Si@](O)(C=O)[NH:3][C@@:1](C)(CN=O)[NH2:2]
broken N3–H4; formed C1–N3, N2–H4
ΔE -14.9 kcal/mol; Ea = 46.9 kcal/mol

Cl[C:1](Cc1cccs1)=[O:2].[ClH:3]>>Cl[C:1](Cc1cccs1)([OH:2])[Cl:3]
broken Cl3–H4; formed C1–Cl3, O2–H4
ΔE -0.6 kcal/mol; Ea = 33.4 kcal/mol

O=C(Cl)C[c:1]1cc[cH:2]s1.[ClH:3]>>O=C(Cl)C[C:1]1([Cl:3])C=C[CH2:2]S1
broken Cl3–H4; formed C1–Cl3, C2–H4
ΔE +4.0 kcal/mol; Ea = 35.7 kcal/mol

O=C(Cl)Cc1c[cH:1][cH:2]s1.[ClH:3]>>O=C(Cl)CC1=C[CH:1]([Cl:3])[CH2:2]S1
broken Cl3–H4; formed C1–Cl3, C2–H4
ΔE +1.6 kcal/mol; Ea = 37.1 kcal/mol

O=C(Cl)C[c:1]1cc[cH:2]s1.[ClH:3]>>O=C(Cl)C[C@H:1]1C=C[C@H:2]([Cl:3])S1
broken Cl3–H4; formed C1–H4, C2–Cl3
ΔE +3.1 kcal/mol; Ea = 40.0 kcal/mol

O=C(Cl)Cc1c[cH:1][cH:2]s1.[ClH:3]>>O=C(Cl)CC1=C[CH2:1][CH:2]([Cl:3])S1
broken Cl3–H4; formed C1–H4, C2–Cl3
ΔE +2.7 kcal/mol; Ea = 42.0 kcal/mol

C[BH2:3].O=[C:1](Cc1ccccc1)[Cl:2]>>C[BH:3][Cl:2].O=[CH:1]Cc1ccccc1
broken C1–Cl2, B3–H4; formed C1–H4, Cl2–B3
ΔE -27.9 kcal/mol; Ea = 6.8 kcal/mol

C#CC[C:1](Cl)=[O:2].C[NH2:3]>>C#CC[C:1](Cl)([OH:2])[NH:3]C
broken N3–H4; formed C1–N3, O2–H4
ΔE -9.3 kcal/mol; Ea = 25.9 kcal/mol

C#CC[C:1](=O)[Cl:2].[CH3:3][NH2:4]>>C#CC[CH:1]=O.[CH2:3]=[NH:4].[ClH:2]
broken C1–Cl2, C3–H5, N4–H6; formed C1–H5, Cl2–H6
ΔE +25.0 kcal/mol; Ea = 33.7 kcal/mol

CC1[N:3]([CH2:2][C:1](C)=O)[NH:4]1>>CC([N:3]=[CH2:2])[NH:4][C:1](C)=O
broken C1–C2, N3–N4; formed C1–N4
ΔE -42.5 kcal/mol; Ea = 45.4 kcal/mol

CC(=O)C[N:1]1N[CH:2]1C>>CC(=O)C/[N:1]=[NH+]\[CH-:2]C
broken N1–C2
ΔE +8.2 kcal/mol; Ea = 52.3 kcal/mol

CC(=O)C[N:1]1N[CH:2]1[CH3:3]>>CC(=O)C[NH:1]N[CH:2]=[CH2:3]
broken N1–C2, C3–H4; formed N1–H4
ΔE -1.7 kcal/mol; Ea = 72.9 kcal/mol

CC1N(C[C:1](C)=[O:2])[NH:3]1>>C[C@@H]1N2C[C@@:1](C)([OH:2])[N:3]12
broken N3–H4; formed C1–N3, O2–H4
ΔE +11.4 kcal/mol; Ea = 77.5 kcal/mol